Calculated reaction energies (gas phase, no zero-point energy; relative to separate molecules; products apart, ions in contact)

reaction, reaction energy (kJ/mol)
C=C(C)OC(C)(N)C(O)=S>>CC(=[NH2+])C(=O)[S-].CC(C)=O  18 ± 3
C=C(C)OC(C)(N)C(O)=S>>CC(=N)C(O)=S.CC(C)=O  -18 ± 3
C=C(C)OC(C)(N)C(O)=S>>C=C(C)O.C=C(N)C(O)=S  41 ± 3
C=C(C)OC(C)(N)C(O)=S>>C=C(C)O.CC(=N)C(O)=S  28 ± 3
CC(Br)=C=NCN1CC1>>C1=NC1.C=N/C=C(\C)Br  77 ± 3
CC(Br)=C=NCN1CC1>>C1=NC1.C=N/C=C(/C)Br  82 ± 3
CC(Br)=C=NCN1CC1>>C=NCCC(C)(Br)C#N  -184 ± 3
CC(Br)=C=NCN1CC1>>C=[N+]1C[N-]/C(=C(\C)Br)C1  33 ± 9
CC(Br)=C=NCN1CC1>>C=[N+]1C[N-]/C(=C(/C)Br)C1  48 ± 9
CC(Br)=C=NCN1CC1>>Br.CC#C/N=C/N1CC1  88 ± 3
CC(Br)=C=NCN1CC1>>Br.CC#C/N=C\N1CC1  94 ± 3
CC(Br)=C=NCN1CC1>>C=NCCN=C=C(C)Br  -57 ± 3
C/C=C/C(S)=C\OCC>>CC/C=C1\SC1OCC  35 ± 3
C/C=C/C(S)=C\OCC>>C/C=C/[C@H]1S[C@H]1OCC  2 ± 3
C/C=C/C(S)=C\OCC>>C/C=C/C(S)C=O.C=C  67 ± 3
C/C=C/C(S)=C\OCC>>CCC(C)/C=C(/S)C=O  -54 ± 3
CO[C@]1(N(C)O)C(=S)[C@@H]1C>>C/N=C(/OC)C(C)C#[S+].[OH-]  107 ± 9
CO[C@]1(N(C)O)C(=S)[C@@H]1C>>C/N=C(/OC)C(C)C(O)=S  -328 ± 3
CO[C@]1(N(C)O)C(=S)[C@@H]1C>>C=CC(C=S)(OC)N(C)O  -48 ± 3
CO[C@]1(N(C)O)C(=S)[C@@H]1C>>CN=O.COC1=C(S)C1C  165 ± 3
S=NC1CSC1>>C=[S+]C/C=N/[S-]  98 ± 9
S=NC1CSC1>>S=[N+]1CC1C[S-]  133 ± 9
S=NC1CSC1>>SN=C1CSC1  -83 ± 9
CCC1CN1.OC1(S)NO1>>CCC1C[NH2+]1.OC1(S)[N-]O1  94 ± 3